Calculated reactions (electronic energies, gas phase; relative to separate molecules; closed-shell steps only)

C1CSP1.N[C@@H]1O[C@@H](N)O1

| product | barrier (kcal/mol) |
|---|---|
| CCSPN[C@@H]1O[C@@H](N)O1 | 67.0 ± 0.7 |

* * *

C=CC(C)(O[SiH2]NC)N(C)C

| product | barrier (kcal/mol) |
|---|---|
| C/C=C(\C)O[SiH2]NC.C=NC | 46.7 ± 0.8 |
| C=CC(=C)O[SiH2]NC.CNC | 65.3 ± 0.8 |
| CN[SiH2]OC1(C)CCCN1C | 72.9 ± 2.1 |

* * *

CC1=C(N)OCC1(C)S

| product | barrier (kcal/mol) |
|---|---|
| C[C@@H]1[C@]2(C)CO[C@@]1(N)S2 | 36.0 ± 0.6 |
| CC(=C=N)C(C)(S)CO | 69.9 ± 0.6 |
| CO/C(N)=C(/C)C(C)=S | 78.5 ± 0.6 |

* * *

O=C1C=CO1.O=C1N=C1S

| product | barrier (kcal/mol) |
|---|---|
| O=C1C(=S)N1C1(O)C=CO1 | 19.2 ± 0.7 |
| O=C1N=C(S)[C@H]2OC(=O)[C@@H]12 | 30.6 ± 2.1 |

* * *

CSC/C(Cl)=C(\C)OCBr

| product | barrier (kcal/mol) |
|---|---|
| C=C(Cl)C(C)OCBr.C=S | 46.1 ± 0.7 |

* * *

C1ON2CNN1O2

| product | barrier (kcal/mol) |
|---|---|
| OCN1NC=NO1 | 16.1 ± 0.5 |
| [O-]N1C[NH+]=NCO1 | 24.6 ± 0.5 |
| ON1CN=NCO1 | 53.4 ± 0.6 |